Lowest calculated barriers found (electronic energies, gas phase; products apart, ions in contact; from a machine-learned potential)

reaction, barrier, reaction energy (kcal/mol)
CC1(C(F)=S)CCOCC1=S>>C[C@]12CCOC=C1S[C@@]2(F)S  50.5 ± 0.8  4.9 ± 0.8
CC1(C(F)=S)CCOCC1=S>>C=C(S)C(C)(CC=O)C(F)=S  54.5 ± 0.8  4.8 ± 0.8
CC1(C(F)=S)CCOCC1=S>>CC1(C(F)=S)CCOC=C1S  58.3 ± 0.8  -5.3 ± 0.8
CC1(C(F)=S)CCOCC1=S>>C[C@]12C[C@H](OCC1=S)S[C@H]2F  60.0 ± 2.1  -14.3 ± 0.8
CC1(C(F)=S)CCOCC1=S>>C/C(CCOC=C=S)=C(\F)S  63.3 ± 0.8  35.5 ± 0.8
CC1(C(F)=S)CCOCC1=S>>C=C(CCOCC=S)C(F)=S  71.3 ± 2.1  20.8 ± 0.8
CC1(C(F)=S)CCOCC1=S>>F[C@]1(S)C[C@@]12CCOCC2=S  72.6 ± 0.8  14.3 ± 0.8
CC1(C(F)=S)CCOCC1=S>>CCC(C)(C(F)=S)C(=S)C=O  92.5 ± 2.2  1.0 ± 0.8
C=C/C(C)=C1/CCCP1>>C/C=C(/C)C1=PCCC1  26.9 ± 0.6  -1.8 ± 0.6
C=C/C(C)=C1/CCCP1>>CC1=CCP2CCCC12  44.3 ± 0.6  -21.6 ± 0.6
C=C/C(C)=C1/CCCP1>>C/C=C(\C)C1=PCCC1  51.1 ± 0.6  -4.7 ± 0.6
C=C/C(C)=C1/CCCP1>>C/C=C(/C)C1=CCCP1  72.6 ± 2.1  0.1 ± 0.6
C[C@@H](O)[C@@H](C)N(C)F>>C=N[C@H](C)[C@@H](C)O.F  47.5 ± 0.6  -31.8 ± 0.6
C[C@@H](O)[C@@H](C)N(C)F>>C/N=C(/C)C(C)O.F  52.3 ± 0.6  -30.6 ± 0.6
C[C@@H](O)[C@@H](C)N(C)F>>CC=O.CNC(C)F  59.4 ± 0.7  -32.4 ± 0.6
C[C@@H](O)[C@@H](C)N(C)F>>C[C@@H](O)N(C)[C@@H](C)F  59.9 ± 0.6  -40.8 ± 0.6
C[C@@H](O)[C@@H](C)N(C)F>>C/C=C(\C)N(C)F.O  75.5 ± 0.6  13.7 ± 0.6
C[C@@H](O)[C@@H](C)N(C)F>>C=CC(C)O.CNF  75.9 ± 0.6  25.9 ± 0.6
C[C@@H](O)[C@@H](C)N(C)F>>CC=O.CCN(C)F  103.3 ± 0.6  14.7 ± 0.6
CN1CCC=CC1=O>>[CH2-][N+]1=C(O)C=CCC1  53.3 ± 0.6  50.1 ± 0.6
CN1CCC=CC1=O>>C[NH+]1CC=CC=C1[O-]  59.0 ± 0.6  32.7 ± 0.6
CN1CCC=CC1=O>>C=NCCCC=C=O  72.8 ± 0.6  37.2 ± 0.6
CN1CCC=CC1=O>>C/N=C/C/C=C\C=O  91.2 ± 0.6  33.5 ± 0.6
CN1CCC=CC1=O>>C=C/C=C\C(O)=N\C  97.0 ± 0.6  28.9 ± 0.6
CN1CCC=CC1=O>>CN1CC=CC=C1O  103.7 ± 0.6  22.2 ± 0.6
CCC(Br)(CO)NC>>CC/C(CO)=[NH+]/C.[Br-]  17.2 ± 0.6  9.1 ± 0.6
CCC(Br)(CO)NC>>Br.CC/C(=C\O)NC  23.7 ± 0.6  26.5 ± 0.6
CCC(Br)(CO)NC>>CC/C(Br)=N\C.CO  88.5 ± 2.1  28.3 ± 0.6
CCC(Br)(CO)NC>>CCC(O)(Br)CNC  94.8 ± 0.6  3.4 ± 0.6
C=C(S)/C(C)=C/CSC#CC>>C=CC(C)(C(=C)S)C(C)=C=S  23.3 ± 0.8  -6.9 ± 0.8
C=C(S)/C(C)=C/CSC#CC>>CC#CSCC1CC(S)=C1C  39.4 ± 0.8  4.3 ± 0.8